Calculated reactions, lowest barriers found (gas phase, no zero-point energy; products apart; from a machine-learned potential)

product, barrier, reaction energy (kcal/mol)

CN(C)CC(N)=O
CN(C)CC(=N)O	47 ± 1	12 ± 1  ([1,3] hydrogen shift)
CN(C)/C=C(\N)O	68 ± 1	24 ± 1  ([1,3] hydrogen shift)
C=C(N)O.C=NC	76 ± 1	39 ± 1
CN(C)C=C=O.N	81 ± 1	46 ± 1  (loss of ammonia)
[CH2-][NH+](C)CC(N)=O	84 ± 1	60 ± 1  ([1,2] hydrogen shift)
CNC.O=C1CN1	86 ± 1	58 ± 1  (loss of dimethylamine)
CN(C)C.N=C=O	95 ± 1	18 ± 1  (loss of isocyanic acid)

* * *

CC[C@H]([SiH3])C[Si@H](C)OCN
C=N.CC[C@H]([SiH3])C[Si@H](C)O	52 ± 1	17 ± 1
CCC([SiH3])C[SiH2]C.NC=O	68 ± 1	30 ± 1
C[C@@H]([SiH3])CC[Si@H](C)OCN	88 ± 1	0 ± 1

* * *

C/C(O)=C/C(=O)CN(C)NO
CC(=O)/C=C(\O)CN(C)NO	8 ± 1	0 ± 1  ([1,5] hydrogen shift)
CNCC(=O)/C=C(/C)O.N=O	40 ± 1	15 ± 2

* * *

CC(C)=NCC(N)PN
CC(C)=NCC([NH3+])[P-]N	52 ± 1	34 ± 1  ([1,3] hydrogen shift)
C=NC(C)C.N=CPN	56 ± 1	25 ± 1
CC(C)=NCC=[PH](N)N	76 ± 1	11 ± 1  ([1,2] shift of a group)
CC(C)=NCCN.N=P	96 ± 1	34 ± 1